Computed reactions and barriers (gas phase, electronic energies; products apart; closed-shell steps only; from a machine-learned potential)

reactant: Cl/[CH:1]=C1\CC[CH2:2][CH2:3][O:4]1
product: Cl[CH2:1]C(CC[CH:2]=[CH2:3])=[O:4]
bonds: broken C2-H5, C3-O4; formed C1-H5
reaction energy: 0.03 ± 0.02 eV
barrier: 2.59 ± 0.02 eV

reactant: C#C[C:1](OC)([Cl:2])[NH:3]S[NH2:4]
product: C#C/[C:1](OC)=[N:3]\S[NH2:4].[ClH:2]
bonds: broken C1-Cl2, N3-H5, N4-H6; formed Cl2-H6, N4-H5
reaction energy: 0.18 ± 0.03 eV
barrier: 1.69 ± 0.03 eV

reactant: C#C[C:1](OC)([Cl:2])[NH:3][S:4]N
product: C#C[C:1](OC)=[NH:3].N[S:4][Cl:2]
bonds: broken C1-Cl2, N3-S4; formed Cl2-S4
reaction energy: 0.04 ± 0.03 eV
barrier: 1.80 ± 0.03 eV

reactant: NSN[C:2](Cl)(C#[CH:1])[O:3][CH3:4]
product: NSN[C:2](Cl)=C=[CH2:1].[O:3]=[CH2:4]
bonds: broken C2-O3, C4-H5; formed C1-H5
reaction energy: 0.63 ± 0.03 eV
barrier: 2.15 ± 0.03 eV

reactant: C#CC(Cl)(OC)[NH:1][S:2][NH2:3]
product: C#CC(Cl)(OC)[N:1]=[S:2].[NH3:3]
bonds: broken N1-H4, S2-N3; formed N3-H4
reaction energy: 1.55 ± 0.03 eV
barrier: 2.18 ± 0.03 eV

reactant: C#C[C:1](Cl)([NH:2]SN)[O:3]C
product: C#C/[C:1](Cl)=[N:2]/SN.C[OH:3]
bonds: broken C1-O3, N2-H4; formed O3-H4
reaction energy: 0.49 ± 0.03 eV
barrier: 2.64 ± 0.03 eV

reactant: C#C[C:1](Cl)([NH:2]SN)[O:3]C
product: C#C/[C:1](Cl)=[N:2]\SN.C[OH:3]
bonds: broken C1-O3, N2-H4; formed O3-H4
reaction energy: 0.57 ± 0.03 eV
barrier: 2.68 ± 0.03 eV

reactant: Cl[C:1]1=C[C@@H:2]2CC[C@H]1[S:3]2
product: Cl[C@:1]12C=[CH:2]CC[C@H]1[S:3]2
bonds: broken C2-S3; formed C1-S3
reaction energy: 0.01 ± 0.02 eV
barrier: 1.77 ± 0.09 eV

reactant: ClC1=C[C@H:1]2S[C@@H:4]1[CH2:3][CH2:2]2
product: Clc1c[cH:1]s[cH:4]1.[CH2:2]=[CH2:3]
bonds: broken C1-C2, C3-C4
reaction energy: 0.54 ± 0.02 eV
barrier: 1.83 ± 0.02 eV

reactant: CC(C)(F)[C@:3]1([CH3:4])P[C@H:2]1C=[CH2:1]
product: CC(C)(F)[C:3](P/[CH:2]=C\[CH3:1])=[CH2:4]
bonds: broken C2-C3, C4-H5; formed C1-H5
reaction energy: 0.11 ± 0.03 eV
barrier: 1.96 ± 0.03 eV

reactant: C=C[C@@H]1[PH:1][C@@:2]1(C)[C:3](C)(C)[F:4]
product: C=CC([PH:1][F:4])[C:2](C)=[C:3](C)C
bonds: broken P1-C2, C3-F4; formed P1-F4
reaction energy: -0.60 ± 0.03 eV
barrier: 2.26 ± 0.03 eV

reactant: CC(C)(F)[C@@]1(C)[C@H]([CH:2]=[CH2:1])[PH:3]1
product: CC(C)(F)[C@@]1(C)[C@H]2[C@H:2]([CH3:1])[P:3]21
bonds: broken P3-H4; formed C1-H4, C2-P3
reaction energy: 0.27 ± 0.03 eV
barrier: 2.30 ± 0.03 eV

reactant: C=[CH:1][C@H:2]1[C@](C)(C(C)(C)F)[PH:3]1
product: C=[CH2:1].CC(C)(F)C1(C)[CH:2]=[P:3]1
bonds: broken C1-C2, P3-H4; formed C1-H4
reaction energy: 1.58 ± 0.03 eV
barrier: 4.09 ± 0.03 eV